Lowest calculated barriers found (electronic energies, gas phase; products apart; ±0.6 kcal/mol)

**CC(N=C=O)C(C)(C)N**

| product | barrier (kcal/mol) | reaction energy (kcal/mol) |
|---|---|---|
| CC1N=C(O)NC1(C)C | 46.2 | -3.1 |
| C=CC(C)(C)N.N#CO | 56.8 | +45.3 |
| CC1NC(=O)NC1(C)C | 64.3 | -19.3 |
| C/C=N/C=O.CC(C)=N | 68.6 | +33.5 |
| C/C(=N\[C-]=O)C(C)(C)[NH3+] | 70.2 | +65.6 |
| C=C(C)C(C)N=C=O.N | 71.5 | +17.9 |
| C/C=N\C=O.C=C(C)N | 74.4 | +38.7 |
| C[C@H]1N=C(O)C[C@]1(C)N | 81.6 | +1.1 |
| C[C@H]1NC(=O)C[C@]1(C)N | 91.8 | -10.9 |
| CC(C)=N.CCN=C=O | 100.7 | +18.2 |